Calculated relative energies of isomers, kJ/mol (gas phase, electronic energies; best shapes found; from a machine-learned potential, ±2 kJ/mol)

| isomer | energy |
|---|---|
| C/C=C(/ON)C(C)=O | 0 |
| C=C/C(ON)=C(/C)O | 49 |
| C=C(O)/C(=C\C)ON | 53 |